Calculated reaction path (gas phase, electronic energies; ±0.6 kcal/mol)

CC1NC=C(Cl)C1(C)C → CC1=[NH+][CH-]C(Cl)C1(C)C (hydrogen shift)

Reactant (Å):
C 1.571 0.070 1.459
C 0.218 -0.387 0.963
N 0.208 -1.825 0.623
C -0.853 -1.985 -0.285
C -1.203 -0.815 -0.828
Cl -2.297 -0.599 -2.135
C -0.311 0.297 -0.325
C 0.793 0.550 -1.353
C -1.048 1.590 -0.014
H 1.836 -0.455 2.377
H 1.558 1.137 1.680
H 2.344 -0.129 0.720
H -0.538 -0.202 1.738
H 0.154 -2.427 1.432
H -1.229 -2.965 -0.526
H 1.455 1.352 -1.027
H 1.386 -0.352 -1.512
H 0.350 0.842 -2.304
H -0.364 2.322 0.418
H -1.863 1.420 0.690
H -1.467 2.017 -0.924

Transition state (Å), 58.2 kcal/mol above it:
C 1.264 0.187 1.834
C 0.210 -0.364 0.927
N 0.249 -1.723 0.612
C -0.696 -1.992 -0.311
C -1.300 -0.734 -0.544
Cl -2.552 -0.554 -1.742
C -0.196 0.316 -0.387
C 0.871 0.304 -1.476
C -0.744 1.712 -0.174
H 1.454 -0.486 2.671
H 0.938 1.138 2.250
H 2.210 0.356 1.311
H -1.385 -0.425 0.840
H 0.644 -2.416 1.222
H -1.041 -2.985 -0.534
H 1.674 1.000 -1.226
H 1.295 -0.691 -1.602
H 0.443 0.616 -2.428
H 0.056 2.395 0.117
H -1.505 1.713 0.604
H -1.187 2.086 -1.096

Product (Å), at 30.9 kcal/mol:
C 1.674 0.126 1.571
C 0.426 -0.358 0.920
N 0.186 -1.670 0.768
C -0.713 -2.029 -0.183
C -1.377 -0.737 -0.528
Cl -2.072 -0.668 -2.173
C -0.287 0.323 -0.239
C 0.712 0.431 -1.399
C -0.879 1.683 0.083
H 1.999 -0.574 2.343
H 1.512 1.089 2.055
H 2.501 0.249 0.863
H -2.228 -0.546 0.138
H 0.677 -2.358 1.316
H -1.226 -2.973 -0.088
H 1.526 1.101 -1.122
H 1.124 -0.549 -1.646
H 0.227 0.828 -2.288
H -0.096 2.392 0.354
H -1.584 1.615 0.911
H -1.402 2.076 -0.789

Changing bonds at start, saddle and product (Å; atoms numbered as listed): C2–H13 1.10, 1.60, 2.77; C5–H13 2.72, 1.42, 1.10